Loss of hydrogen chloride, calculated (electronic energies, gas phase; products apart; closed-shell steps only)

barrier, reaction energy in kcal/mol
C[C@H](O)[C@H](O)Cl>>CC(O)C=O.Cl  35 ± 1  13 ± 1
CC1(Cl)CS1>>C=C1CS1.Cl  54 ± 1  26 ± 1
C=C(C)C(C)(Cl)[SiH2]CS>>C=C(C)/C(C)=[SiH]/CS.Cl  62 ± 2  34 ± 1
CP(C)C[C@H](O)[C@@H](O)CCl>>C=C(O)C(O)CP(C)C.Cl  66 ± 1  16 ± 1
N=C=NC(Cl)CCO>>Cl.N=C=N/C=C\CO  51 ± 1  18 ± 1
CC[C@H]1C[C@](C)(Cl)[C@H]1C>>CCC1CC(C)=C1C.Cl  52 ± 1  19 ± 1
CC(Cl)=C=CCBr>>CC#C/C=C/Br.Cl  54 ± 1  15 ± 1
COC(CBr)C(Cl)=C(Br)Br>>COC(=C=C(Br)Br)CBr.Cl  83 ± 1  31 ± 1
CC(Cl)=C=CCBr>>C=C=C=CCBr.Cl  63 ± 1  26 ± 1
C=C/C(CCl)=C(/C)[SiH3]>>C=CC(=C)C(C)=[SiH2].Cl  62 ± 1  34 ± 1
CC(=S)C(C)(F)Cl>>C=C(F)C(C)=S.Cl  53 ± 1  18 ± 1
CCC/C=C/CC(C)Cl>>C/C=C\C=C\CCC.Cl  56 ± 1  17 ± 1
C/C(=C\[C@H](C)Cl)[C@@H](C)N>>C=C/C=C(\C)C(C)N.Cl  45 ± 1  17 ± 1
Cc1ccc(C[C@H](O)[C@H](O)Cl)cc1>>Cc1ccc(CC(O)C=O)cc1.Cl  40 ± 1  14 ± 1
OCCC1(Cl)CCON1>>Cl.OC/C=C1\CCON1  70 ± 1  21 ± 1